Calculated reaction energies (gas phase, electronic energies; relative to separate molecules; from a machine-learned potential, ±3 kJ/mol)

CC1(C)C=CC1.F[C@H]1C[C@@H]1S

| product | reaction energy (kJ/mol) |
|---|---|
| CC1(C)CC(S[C@H]2C[C@@H]2F)C1 | -124 |
| CC1(C)C[C@@H]2[C@H]1[C@@H](F)C[C@@H]2S | -249 |